[1,2] shift of a group, calculated (electronic energies, gas phase; closed-shell steps only)

reaction energy in kcal/mol
C=NC(P)CC(C)C | C=N[PH2]=CCC(C)C | 29.3 ± 0.6
CC(=O)C1(CC#N)C=C([O-])OC1=O | CC([O-])(CC#N)C1=CC(=O)OC1=O | 16.1 ± 0.9
CCC=C=NC#COC | CCC=C=[N+]=C=C(C)[O-] | -19.6 ± 0.6
CCC(O)(CCl)N=O | CC/C(O)=[N+](\[O-])CCl | 2.8 ± 0.6
N#C/C(N)=C/Br | N#CC(Br)[C]N | 32.9 ± 0.4
C[C@H]1C[C@](C)(SS)C(=O)SN1 | CC1CC(C)(SS)C(=O)[NH+]1[S-] | 15.3 ± 0.8
CO[C@H](C)S[C@H](C)Br | C[CH-][S+](Br)C(C)OC | 23.9 ± 0.6
CC[C@]1(CCl)O[C@H](N=O)S1 | CCC1(CCl)OC=[N+]([O-])S1 | -6.0 ± 0.7
CC[C@]1(SNC)C[C@@H]1O | CCC1([NH+](C)[S-])CC1O | 14.4 ± 0.7
CC(=O)C1(CC#N)C=C([O-])OC1=O | [C-]#[N+]CC1(C(C)=O)C=C([O-])OC1=O | 23.3 ± 0.9